Computed reactant, transition state and product (gas phase, electronic energies; ±0.6 kcal/mol)

CC(=S)C(N)C(C)(C)O → C/C(S)=C\N.CC(C)=O (loss of acetone)

22
reactant, positions in Å
C 1.78 -0.59 -1.75
C 1.29 -1.07 -0.42
S 1.31 -2.65 -0.03
C 0.76 -0.02 0.54
N 1.28 1.30 0.18
C -0.80 -0.10 0.68
C -1.30 1.05 1.53
C -1.49 -0.10 -0.68
O -1.15 -1.27 1.40
H 0.99 -0.03 -2.26
H 2.08 -1.43 -2.37
H 2.61 0.09 -1.61
H 1.15 -0.26 1.53
H 1.16 1.93 0.96
H 0.77 1.69 -0.60
H -1.22 2.00 1.01
H -0.75 1.10 2.46
H -2.35 0.87 1.76
H -2.57 -0.10 -0.53
H -1.23 0.78 -1.27
H -1.23 -1.00 -1.25
H -0.58 -2.00 1.12

22
transition state, 30 kcal/mol above the reactant
C 1.58 -0.47 -1.77
C 1.36 -0.81 -0.32
S 1.27 -2.46 0.16
C 1.20 0.21 0.59
N 1.43 1.54 0.26
C -1.10 -0.33 0.72
C -1.38 0.86 1.59
C -1.54 -0.27 -0.71
O -1.05 -1.47 1.31
H 0.84 0.24 -2.14
H 1.54 -1.36 -2.38
H 2.56 -0.01 -1.89
H 1.22 -0.02 1.64
H 1.03 2.21 0.90
H 1.27 1.80 -0.70
H -1.11 1.79 1.10
H -0.88 0.76 2.55
H -2.46 0.88 1.77
H -2.63 -0.30 -0.72
H -1.22 0.65 -1.19
H -1.17 -1.14 -1.25
H -0.23 -2.11 0.85

22
product, 4 kcal/mol relative to the reactant
C 1.50 -0.81 -1.40
C 1.59 -0.45 0.05
S 1.76 -1.78 1.21
C 1.69 0.80 0.52
N 1.86 1.95 -0.25
C -1.65 -0.60 0.30
C -1.55 -0.04 1.69
C -2.04 0.35 -0.80
O -1.46 -1.78 0.07
H 1.19 0.03 -2.02
H 0.78 -1.61 -1.55
H 2.47 -1.16 -1.77
H 1.73 0.97 1.59
H 1.41 2.78 0.12
H 1.69 1.84 -1.24
H -1.04 0.92 1.68
H -1.02 -0.73 2.34
H -2.56 0.13 2.09
H -3.03 0.75 -0.60
H -1.35 1.20 -0.82
H -2.03 -0.16 -1.75
H 0.60 -2.39 0.91

Changing bonds at start, saddle and product (Å; atoms numbered as listed): C4–C6 1.57, 2.37, 3.63; O9–H22 0.97, 1.14, 2.30; S3–H22 2.31, 1.69, 1.34


C=C(F)C(=C)[NH+]=[SiH-] → C=C(F)[C-]1C[SiH]=[NH+]1 (ring closure (ring of 4))

13
reactant, positions in Å
C 1.60 1.09 -0.28
C 0.45 0.44 -0.08
N -0.31 -0.10 -1.14
Si 0.33 -0.96 -2.48
C -1.08 -0.59 1.62
C -0.07 0.19 1.27
F 0.59 0.87 2.23
H 1.95 1.29 -1.28
H 2.20 1.42 0.56
H -1.30 0.03 -1.03
H -1.03 -1.13 -3.12
H -1.60 -1.17 0.87
H -1.38 -0.68 2.65

13
transition state, 14 kcal/mol above the reactant
C 1.38 0.88 -0.55
C 0.20 0.36 -0.07
N -0.60 -0.17 -1.04
Si 0.55 -0.83 -2.22
C -1.01 -0.66 1.86
C -0.09 0.16 1.35
F 0.67 0.91 2.16
H 1.37 1.36 -1.52
H 2.24 1.04 0.08
H -1.60 -0.18 -0.93
H -0.03 -0.17 -3.47
H -1.57 -1.30 1.20
H -1.17 -0.70 2.92

13
product, 8 kcal/mol relative to the reactant
C 1.36 0.58 -0.77
C 0.09 0.29 -0.12
N -0.69 -0.24 -1.04
Si 0.70 -0.72 -2.17
C -1.06 -0.53 1.93
C -0.17 0.24 1.31
F 0.61 1.08 2.02
H 1.31 1.48 -1.39
H 2.26 0.55 -0.17
H -1.65 -0.48 -0.85
H 0.40 0.19 -3.34
H -1.64 -1.24 1.37
H -1.19 -0.47 3.00

Changing bonds at start, saddle and product (Å; atoms numbered as listed): C1–Si4 3.27, 2.53, 2.02